Lowest calculated barriers found (gas phase, electronic energies; ±0.5 kcal/mol)

product, reaction energy, barrier (kcal/mol)

# C/N=C(/O)C(N)S
CNC(=O)C(N)S	-17.8	34.2